Isomers by computed energy, eV (gas phase, no zero-point energy; best shapes found; machine-learned potential, ±0.02 eV)

C/C=N/C(C)(C)CC  0.00
C=C(C)C(C)NCC  0.33
C=CC(C)(C)NCC  0.44
CCN1C(C)C1(C)C  0.64
C/C=[N+](/CC)[C-](C)C  1.86

FC(F)COCc1ccccc1  0.00
FC1(F)COC[C@H]2C=CC=C[C@@H]21  0.45
FC(F)[C@H]1OCC2=CCC=C[C@@H]21  0.72

C=C(C)[Si](C)(Br)CNC  0.00
C=CC[Si](C)(Br)CNC  0.04
CN[C@H]1C[C@@H](C)[Si@@]1(C)Br  0.10
CN1C[Si](C)(Br)C1(C)C  0.25

CCS(=O)(=O)OC  0.00
COCS(C)(=O)=O  0.70
C=S(=O)(O)COC  2.75
COC=S(C)(=O)O  3.00
CS1(=O)(O)COC1  3.09